Loss of hydrogen chloride, calculated reaction energy and barrier (gas phase, electronic energies; products apart; closed-shell steps only; from a machine-learned potential, ±0.03 eV)

(reaction energy, barrier; eV)
CCC(CC)=C(C)C(O)Cl → CCC(CC)=C(C)C=O.Cl: 0.30, 0.97
N[C@@H]1C[C@]1(F)Cl → C=C(F)C=N.Cl: -0.04, 1.28
CC[C@@H](N)[C@H](C)[C@H](S)Cl → CC[C@@H](N)[C@H](C)C=S.Cl: 0.64, 1.67
CC(C)(Cl)[C@@]1(N)[C@H](Cl)[C@@H]1O → CC1(C)C(=N)[C@H](Cl)[C@@H]1O.Cl: 0.33, 1.71
C[C@@H]1O[C@H]2C[C@](F)(C2)[C@H]1Cl → CC1=C[C@]2(F)C[C@@H](C2)O1.Cl: 0.54, 2.51
CC[C@@H](CF)C[C@H](C)Cl → C/C=C/C(CC)CF.Cl: 0.86, 2.54
O=C1C(Br)=C(Cl)SCC1Cl → Cl.O=c1ccsc(Cl)c1Br: 0.25, 2.62